Calculated reactions (gas phase, electronic energies; products apart; from a machine-learned potential, ±3 kJ/mol)

reactant: CCOC[O:1][N:2](C)[C:3](C)(C)[SiH3:4]
product: CCOC[O:1][SiH3:4].C[N:2]=[C:3](C)C
bonds: broken O1-N2, C3-Si4; formed O1-Si4
reaction energy: -197 kJ/mol
barrier: 114 kJ/mol

reactant: C=[C:1]=C(F)/C(NC)=C(/C)[OH:2]
product: C=[CH:1]/C(F)=C(/NC)C(C)=[O:2]
bonds: broken O2-H3; formed C1-H3
reaction energy: -120 kJ/mol
barrier: 62 kJ/mol